Hydrogen transfer between molecules, calculated (gas phase, electronic energies; relative to separate molecules; products in contact; closed-shell steps only; machine-learned potential, ±2 kcal/mol)

reaction energy in kcal/mol
C1=NC=NNC1.CC1C(=S)N1C → C1=NCC[NH+]=N1.CC1=C([S-])N1C: +39.3
C#CC=C=NC.CN1CNPC1 → C#C/C=C/[N-]C.CN1C[NH+]=PC1: +14.3
CN(S)CCS.N=C1C=C1 → C[N+](=S)CCS.[NH-]C1=CC1: +24.7
O=c1ccos1.S=C1N=C=CO1 → O=C1C=C=[O+]S1.[S-]c1ncco1: -4.9
CN(S)OP.S=CC1=NCC1 → CN([S-])OP.S=CC1=[NH+]CC1: +7.2